Substituent effects on [R]C=CO[Si](C)(C)C, computed (gas phase, no zero-point energy; closed-shell steps only; lowest routes found; machine-learned potential, ±3 kJ/mol)

R = trimethylsilyl: C[Si](C)(C)/C=C/O[Si](C)(C)C → C[Si]1(C)CC([Si](C)(C)C)CO1

| R | barrier (kJ/mol) | reaction energy (kJ/mol) |
|---|---|---|
| fluoro | 454 | -76 |
| trimethylsilyl | 455 | -27 |
| silyl | 461 | -27 |
| dimethylphosphino | 470 | -34 |
| carbamoyl | 478 | -28 |